Computed reactions, easiest found (gas phase, electronic energies; products apart; from a machine-learned potential, ±0.03 eV)

reaction, barrier, reaction energy (eV)
C=C(ON)C(C)(C)BC>>BC.C=C(C)C(=C)ON,1.23,1.30
C=C(ON)C(C)(C)BC>>C=C=C(C)C.CBON,1.34,-0.19